Reactions found by calculation (gas phase, electronic energies; reactants and products apart; closed-shell steps only; ±3 kJ/mol)

reactant: CC[CH:1]1[O:2][CH2:3]C(C)=C[N:4]1C
product: CC(/C=[N:4]/C)=[CH2:3].CC[CH:1]=[O:2]
bonds: broken C1–N4, O2–C3
barrier: 166 kJ/mol
reaction energy: +67 kJ/mol

reactant: CC[CH:1]1N(C)C=C(C)C[O:2]1
product: CC[C:1]N(C)/C=C(/C)C[OH:2]
bonds: broken C1–O2, C1–H3; formed O2–H3
barrier: 239 kJ/mol
reaction energy: +191 kJ/mol

reactant: CC[CH:1]1OC[C:2](C)=[CH:3]N1C
product: CC[C@:1]12OC[C@@:2]1(C)[CH2:3]N2C
bonds: broken C1–H4; formed C1–C2, C3–H4
barrier: 344 kJ/mol
reaction energy: +86 kJ/mol

---

reactant: C[NH:1]C(CC#CNO)=[O:2]
product: C/[N:1]=C(\CC#CNO)[OH:2]
bonds: broken N1–H3; formed O2–H3
barrier: 209 kJ/mol
reaction energy: +70 kJ/mol

reactant: C[NH:1][C:2](=O)[CH2:3]C#[C:4]NO
product: C[N:1]=[C:2]=O.ON[CH:4]=C=[CH2:3]
bonds: broken N1–H5, C2–C3; formed C4–H5
barrier: 248 kJ/mol
reaction energy: +68 kJ/mol

reactant: CNC(=O)[CH2:1]C#C[NH:2][OH:3]
product: CNC(=O)[CH:1]=C=C=[NH:2].[OH2:3]
bonds: broken C1–H4, N2–O3; formed O3–H4
barrier: 264 kJ/mol
reaction energy: -101 kJ/mol

---

reactant: C[C:1](=O)[S:2][CH:3](F)[Cl:4]
product: C[C:1](=O)[Cl:4].F[CH:3]=[S:2]
bonds: broken C1–S2, C3–Cl4; formed C1–Cl4
barrier: 182 kJ/mol
reaction energy: +61 kJ/mol

reactant: C[C:1](=O)[S:2][CH:3](Cl)[F:4]
product: C[C:1](=O)[F:4].Cl[CH:3]=[S:2]
bonds: broken C1–S2, C3–F4; formed C1–F4
barrier: 214 kJ/mol
reaction energy: +38 kJ/mol

reactant: O=[C:2]([CH3:1])[S:3]C(F)Cl
product: FC(Cl)[SH:3].O=[C:2]=[CH2:1]
bonds: broken C1–H4, C2–S3; formed S3–H4
barrier: 238 kJ/mol
reaction energy: +137 kJ/mol

reactant: CC(=[O:1])[S:2][CH:3](F)Cl
product: CC([O:1][CH:3](F)Cl)=[S:2]
bonds: broken S2–C3; formed O1–C3
barrier: 269 kJ/mol
reaction energy: +26 kJ/mol

reactant: FC(Cl)SC([CH3:1])=[O:2]
product: FC(Cl)SC(=[CH2:1])[OH:2]
bonds: broken C1–H3; formed O2–H3
barrier: 298 kJ/mol
reaction energy: +77 kJ/mol

---

reactant: CCC(=[O:1])[O:2][N:3](C)[CH2:4]C
product: C/[N:3]=[CH:4]/C.CCC([OH:1])=[O:2]
bonds: broken O2–N3, C4–H5; formed O1–H5
barrier: 175 kJ/mol
reaction energy: -105 kJ/mol

reactant: CCC(=[O:1])[O:2][N:3](C)[CH2:4]C
product: C/[N:3]=[CH:4]\C.CCC([OH:1])=[O:2]
bonds: broken O2–N3, C4–H5; formed O1–H5
barrier: 175 kJ/mol
reaction energy: -90 kJ/mol

reactant: CCC(=[O:1])[O:2][N:3](CC)[CH3:4]
product: CCC([OH:1])=[O:2].CC[N:3]=[CH2:4]
bonds: broken O2–N3, C4–H5; formed O1–H5
barrier: 178 kJ/mol
reaction energy: -88 kJ/mol

reactant: CCC(=O)[O:1][N:2](C)[CH2:3]C
product: CCC(=O)[O:1][CH:3](C)[NH:2]C
bonds: broken O1–N2, C3–H4; formed O1–C3, N2–H4
barrier: 268 kJ/mol
reaction energy: -160 kJ/mol

reactant: CCN(C)OC([CH2:1]C)=[O:2]
product: CCN(C)O/C(=[CH:1]/C)[OH:2]
bonds: broken C1–H3; formed O2–H3
barrier: 318 kJ/mol
reaction energy: +89 kJ/mol

---

reactant: C=C(OCl)[CH:4]=[CH2:3].CO[CH2:1]/N=[CH:2]\Cl
product: C=C(OCl)[CH2:4][CH2:3][CH:2](Cl)/N=[CH:1]/OC
bonds: broken C1–H5; formed C2–C3, H5–C4
barrier: 136 kJ/mol
reaction energy: -143 kJ/mol

---

reactant: CC[BH:1][CH:2](C)[CH2:3][CH2:4]C
product: CC[BH:1][CH2:4]C.C[CH:2]=[CH2:3]
bonds: broken B1–C2, C3–C4; formed B1–C4
barrier: 185 kJ/mol
reaction energy: +94 kJ/mol

reactant: CCC[CH:3](C)[BH:2][CH2:1]C
product: CCC[CH2:3]C.C[CH:1]=[BH:2]
bonds: broken C1–H4, B2–C3; formed C3–H4
barrier: 242 kJ/mol
reaction energy: +194 kJ/mol

---

reactant: CN(C)C[O:1][C@H:2]1[O:3][C@H:4]1[SH:5]
product: CN(C)C[OH:1].[CH:2](=[O:3])[CH:4]=[S:5]
bonds: broken O1–C2, O3–C4, S5–H6; formed O1–H6
barrier: 135 kJ/mol
reaction energy: +4 kJ/mol

reactant: CN(C)CO[C@H]1[O:1][C@H:2]1[SH:3]
product: CN(C)COC([OH:1])[CH:2]=[S:3]
bonds: broken O1–C2, S3–H4; formed O1–H4
barrier: 168 kJ/mol
reaction energy: -57 kJ/mol

reactant: CN(C)CO[C@H:1]1[O:2][C@H:3]1[SH:4]
product: CN(C)CO[CH:1]([CH:3]=[O:2])[SH:4]
bonds: broken C1–O2, C3–S4; formed C1–S4
barrier: 187 kJ/mol
reaction energy: -54 kJ/mol

reactant: CN(C)CO[C@H:1]1[O:2][C@H:3]1S
product: CN(C)CO[C:1](=[O:2])[CH2:3]S
bonds: broken C1–H4, O2–C3; formed C3–H4
barrier: 192 kJ/mol
reaction energy: -156 kJ/mol

reactant: CN(C)CO[C@H:1]1[O:2][C@H:3]1S
product: CN(C)CO[CH2:1][C:3](S)=[O:2]
bonds: broken C1–O2, C3–H4; formed C1–H4
barrier: 206 kJ/mol
reaction energy: -106 kJ/mol

---

reactant: CP(C[NH2:1])O[CH:2]=[O:3]
product: CP1C[NH:1][CH:2]([OH:3])O1
bonds: broken N1–H4; formed N1–C2, O3–H4
barrier: 165 kJ/mol
reaction energy: +12 kJ/mol

reactant: NC[P:2]([CH3:1])[O:3]C=[O:4]
product: C(=[O:3])[OH:4].NC[P:2]=[CH2:1]
bonds: broken C1–H5, P2–O3; formed O4–H5
barrier: 197 kJ/mol
reaction energy: +157 kJ/mol

reactant: CP(CN)[O:1][CH:2]=O
product: CP(CN)[OH:1].[O+]#[C-:2]
bonds: broken O1–C2, C2–H3; formed O1–H3
barrier: 281 kJ/mol
reaction energy: +33 kJ/mol